Isomers, calculated energies in kcal/mol (electronic energies, gas phase; best shapes found; from a machine-learned potential, ±0.6 kcal/mol)

CC1=CC(O)(CN)OC1 < C/C(=C/C(=O)CN)CO < C=C(/C=C(\O)CN)CO < C/C(=C/C(O)=C\N)CO
0.0, 3.4, 11.3, 14.6